Loss of methanol, calculated reaction energy (gas phase, no zero-point energy; products apart; closed-shell steps only; from a machine-learned potential, ±0.6 kcal/mol)

(reaction energy; kcal/mol)
COC(C)(O)[SiH2]C(C)C>>CC(=O)[SiH2]C(C)C.CO  10.7
CO[C@H]1/C(=C(\C)[C@H](C)Br)[C@@H]1O>>C=C(C1=C[C@H]1O)[C@H](C)Br.CO  22.7
COC1C=CCON1>>C1=CNOC=C1.CO  16.3
CO[C@H](C)[C@](O)(SC)SS>>C=CC(O)(SC)SS.CO  17.7
COC(C)(Cl)C(=N)F>>C=C(Cl)C(=N)F.CO  20.3
COC(=S)CC(F)F>>CO.FC(F)C=C=S  37.3